Isomers by computed energy, kJ/mol (electronic energies, gas phase; best shapes found; ±3 kJ/mol)

| isomer | energy |
|---|---|
| NCSC1C=CCC1 | 0 |
| C=C1CCCNCS1 | 15 |
| C=CCC(=C)SCN | 61 |
| CC1(SCN)C=CC1 | 97 |

---

| isomer | energy |
|---|---|
| C=C(OC)C1=C(CC)SCC1 | 0 |
| C=C(OC)/C(=C/C)C(=S)CC | 73 |
| CC[C@@]12SCC(OC)=C1[C@H]2C | 193 |
| C=[O+][C-](C)/C(=C/C)C(=S)CC | 249 |